Calculated reactions, lowest barriers found (electronic energies, gas phase; products apart; from a machine-learned potential, ±0.03 eV)

reaction, reaction energy, barrier (eV)
CC[Si](O)(C=S)CSN>>C=S.CC[Si](N)(O)C=S  0.05  1.52
CC[Si](O)(C=S)CSN>>CC[Si]([O-])(C=S)[S+](C)N  1.00  3.14
C=C(O)/N=C(\S)N=O>>C/C(O)=N\C(=S)N=O  -0.56  0.68
C=N[C@@]1(S)C[C@@H](C)N1>>C=N[C@@]1([S-])C[C@@H](C)[NH2+]1  0.50  1.19
C=N[C@@]1(S)C[C@@H](C)N1>>C=[NH+][C@@]1([S-])C[C@@H](C)N1  0.91  1.39
C=N[C@@]1(S)C[C@@H](C)N1>>C=NC1=CC(C)N1.S  1.08  1.82
C=N[C@@]1(S)C[C@@H](C)N1>>C=N.CC1CC(S)=N1  0.75  2.66
O=CNC#CCC(Br)CP>>PCC(Br)Cc1[c-][nH+]co1  0.79  1.12
O=CNC#CCC(Br)CP>>O/C=N/C#CCC(Br)CP  0.29  1.95
O=CNC#CCC(Br)CP>>C=C=CNC=O.P/C=C\Br  0.97  2.53